Loss of hydrogen fluoride, calculated (gas phase, electronic energies; products apart; closed-shell steps only; from a machine-learned potential)

(reaction energy, barrier; kcal/mol)
C=C1OC=C(C#CC)C1(O)F → C=C1OC=C(C#CC)C1=O.F: 0.1 ± 0.8, 34.5 ± 0.8
C/C=N\C(F)(/N=C(/O)Br)OC → C=C/N=C(\N=C(\O)Br)OC.F: 6.0 ± 0.8, 38.8 ± 0.8
C=CN(C)C#CNCF → C=CN(C)C#CN=C.F: 13.2 ± 0.6, 51.6 ± 0.7
C[C@H](F)[C@H](N)O → C=CC(N)O.F: 19.0 ± 0.4, 59.5 ± 0.4
FC1CCCC=CO1 → C1=COC=CCC1.F: 17.4 ± 0.6, 59.5 ± 0.6
C[C@H]([C@@H](C)F)[C@H](C)SN → C/C=C(\C)C(C)SN.F: 13.0 ± 0.6, 59.6 ± 0.6
CC(F)CC(=S)S → C=CCC(=S)S.F: 17.3 ± 0.5, 61.9 ± 0.5
CSCOC(=S)P(C)F → C=PC(=S)OCSC.F: 40.8 ± 0.6, 67.1 ± 0.6
CC1(C)SC/C1=N\F → CC1(C)N=C1C=S.F: -1.7 ± 0.6, 91.7 ± 2.1